Computed reactions, easiest found (electronic energies, gas phase; products apart; closed-shell steps only; from a machine-learned potential)

Start: CC1(C=O)CC(=O)NP1
1. CC1(C=O)CC(O)=NP1; activation energy 48.8 ± 0.6 kcal/mol, reaction energy 10.6 ± 0.6 kcal/mol  ([1,3] hydrogen shift)
2. C=O.CC1=PNC(=O)C1; activation energy 53.2 ± 0.6 kcal/mol, reaction energy 23.8 ± 0.6 kcal/mol  (loss of formaldehyde)
3. CC12COP1NC(=O)C2; activation energy 61.1 ± 0.6 kcal/mol, reaction energy -13.0 ± 0.6 kcal/mol
4. CC(C=O)(CC=O)P=N; activation energy 74.0 ± 0.7 kcal/mol, reaction energy 37.2 ± 0.6 kcal/mol
5. C=C(O)NPC(=C)C=O; activation energy 78.6 ± 0.6 kcal/mol, reaction energy 45.1 ± 0.6 kcal/mol
6. C[C@]12CC(=NP1)O[C@@H]2O; activation energy 85.0 ± 0.6 kcal/mol, reaction energy 76.3 ± 0.6 kcal/mol
7. CC(C)(C=O)PN=C=O; activation energy 100.4 ± 0.7 kcal/mol, reaction energy 6.4 ± 0.6 kcal/mol
Start: NC[C@H]1C[C@@H]1CCl
1. C=CCC(Cl)CN; activation energy 57.6 ± 0.5 kcal/mol, reaction energy -5.9 ± 0.5 kcal/mol
2. C=CC(CN)CCl; activation energy 66.5 ± 0.5 kcal/mol, reaction energy -3.6 ± 0.5 kcal/mol
3. NCC/C=C/CCl; activation energy 71.3 ± 2.1 kcal/mol, reaction energy -4.2 ± 0.5 kcal/mol
4. C=C1CC1CN.Cl; activation energy 71.9 ± 0.5 kcal/mol, reaction energy 29.9 ± 0.5 kcal/mol  (loss of hydrogen chloride)
5. [NH3+]C[C-]1CC1CCl; activation energy 72.7 ± 0.5 kcal/mol, reaction energy 67.7 ± 0.5 kcal/mol  ([1,3] hydrogen shift)
6. CC(CCl)[C-]1C[NH2+]1; activation energy 73.0 ± 0.5 kcal/mol, reaction energy 54.4 ± 0.5 kcal/mol
7. C=N.ClCC1CC1; activation energy 105.4 ± 0.5 kcal/mol, reaction energy 23.8 ± 0.5 kcal/mol
Start: NC(=O)[C@H]1C[C@@H]1C(N)=O
1. N=C(O)[C@H]1C[C@@H]1C(N)=O; activation energy 46.0 ± 0.6 kcal/mol, reaction energy 12.8 ± 0.6 kcal/mol  ([1,3] hydrogen shift)
2. NC(=O)[C@@]12C[C@@H]1[C@]2(N)O; activation energy 67.3 ± 0.6 kcal/mol, reaction energy 45.1 ± 0.6 kcal/mol
3. C=C(CC(N)=O)C(N)=O; activation energy 74.4 ± 2.1 kcal/mol, reaction energy -3.3 ± 0.6 kcal/mol
4. N=C=O.NC(=O)C1CC1; activation energy 91.3 ± 0.6 kcal/mol, reaction energy 20.3 ± 0.6 kcal/mol  (loss of isocyanic acid)
Start: Nc1ccc([C@H]2C[C@@H]2C=O)cc1
1. C/C(=C\C=O)c1ccc(N)cc1; activation energy 64.3 ± 2.2 kcal/mol, reaction energy -9.5 ± 0.8 kcal/mol
2. N=C1C=CC([C@H]2C[C@@H]2C=O)=CC1; activation energy 81.0 ± 0.8 kcal/mol, reaction energy 26.8 ± 0.8 kcal/mol  ([1,3] hydrogen shift)
3. NC1=CC/C(=C/CC=C=O)C=C1; activation energy 87.2 ± 0.9 kcal/mol, reaction energy 28.6 ± 0.8 kcal/mol
Start: CS(=O)(=O)C(N)C[SiH3]
1. CS(=O)O.N=CC[SiH3]; activation energy 33.2 ± 0.6 kcal/mol, reaction energy 26.3 ± 0.6 kcal/mol
2. C[SH]1(=O)O[SiH2]CC1N; activation energy 45.6 ± 0.6 kcal/mol, reaction energy 28.8 ± 0.6 kcal/mol
3. C=S(=O)(O)C(N)C[SiH3]; activation energy 62.2 ± 0.6 kcal/mol, reaction energy 45.5 ± 0.6 kcal/mol  ([1,3] hydrogen shift)
4. CS(=O)(=O)/C=C/[SiH3].N; activation energy 67.2 ± 0.6 kcal/mol, reaction energy 20.8 ± 0.6 kcal/mol  (loss of ammonia)
5. CS(=O)(O)=C(N)C[SiH3]; activation energy 68.4 ± 0.6 kcal/mol, reaction energy 54.0 ± 0.6 kcal/mol  ([1,3] hydrogen shift)
Start: NC(CO)c1ccco1
1. C=O.N/C=C1/CC=CO1; activation energy 50.4 ± 0.6 kcal/mol, reaction energy 34.8 ± 0.6 kcal/mol  (loss of formaldehyde)
2. N[C@H]1CO[C@@]12CC=CO2; activation energy 70.7 ± 0.7 kcal/mol, reaction energy 18.9 ± 0.6 kcal/mol
3. N[C@H]1CO[C@@H]2C=CO[C@@H]12; activation energy 80.3 ± 0.7 kcal/mol, reaction energy 31.1 ± 0.6 kcal/mol
4. N[C@H]1[C@H](O)[C@]12C=CCO2; activation energy 81.9 ± 0.6 kcal/mol, reaction energy 32.0 ± 0.6 kcal/mol
5. C=C=CC(=O)C(N)CO; activation energy 87.6 ± 0.6 kcal/mol, reaction energy 25.1 ± 0.6 kcal/mol
6. N[C@H]1CO[C@H]2CC=C1O2; activation energy 97.0 ± 0.6 kcal/mol, reaction energy 36.5 ± 0.6 kcal/mol
Start: CNC/C=C(\C)C(C)=N
1. C=CC(=C)C(C)=N.CN; activation energy 49.6 ± 0.6 kcal/mol, reaction energy 18.4 ± 0.6 kcal/mol  (loss of methylamine)
2. C=CC(C)C(C)=N.C=N; activation energy 58.5 ± 0.6 kcal/mol, reaction energy 18.5 ± 0.6 kcal/mol
3. C/C=C\CNC.CC#N; activation energy 100.4 ± 0.6 kcal/mol, reaction energy 8.9 ± 0.6 kcal/mol
4. C.CNC/C=C(\C)C#N; activation energy 102.0 ± 0.6 kcal/mol, reaction energy 5.1 ± 0.6 kcal/mol  (loss of methane)
Start: N#C[C@H]1C[C@@H]1C#N
1. C=C(C#N)CC#N; activation energy 71.0 ± 2.1 kcal/mol, reaction energy -6.8 ± 0.5 kcal/mol
Start: COC1=CCC(CS)C1
1. CO[C@]12CC[C@H](CS1)C2; activation energy 40.3 ± 0.6 kcal/mol, reaction energy -10.7 ± 0.7 kcal/mol
2. CO[C@H]1C[C@@H]2CS[C@H]1C2; activation energy 60.5 ± 2.1 kcal/mol, reaction energy -11.7 ± 0.6 kcal/mol
3. CO[C@]12CC[C@H](C1)[C@H]2S; activation energy 74.5 ± 2.1 kcal/mol, reaction energy 11.5 ± 0.6 kcal/mol
4. C=S.COC1=CCCC1; activation energy 83.9 ± 0.6 kcal/mol, reaction energy 28.3 ± 0.6 kcal/mol
5. C=C/C(=C\CCS)OC; activation energy 92.3 ± 0.6 kcal/mol, reaction energy 17.8 ± 0.6 kcal/mol
Start: CC(=O)OC(N)CCC(=O)O
1. CC(=O)O.N=CCCC(=O)O; activation energy 36.9 ± 0.8 kcal/mol, reaction energy 17.2 ± 0.8 kcal/mol  (loss of acetic acid)
2. CC(=O)OC(N)CC=C(O)O; activation energy 45.7 ± 0.8 kcal/mol, reaction energy 26.2 ± 0.8 kcal/mol
3. C[C@]1(O)OC(O)=CC[C@@H](N)O1; activation energy 60.2 ± 0.8 kcal/mol, reaction energy 36.0 ± 0.8 kcal/mol
4. C=C(O)OC(N)CCC(=O)O; activation energy 77.2 ± 0.8 kcal/mol, reaction energy 27.8 ± 0.8 kcal/mol  ([1,3] hydrogen shift)
5. CCC(N)OC(C)=O.O=C=O; activation energy 79.5 ± 0.8 kcal/mol, reaction energy -3.5 ± 0.8 kcal/mol  (loss of carbon dioxide)
6. CC(=O)OC=N.CCC(=O)O; activation energy 104.8 ± 0.8 kcal/mol, reaction energy 22.2 ± 0.8 kcal/mol
Start: NCCCC(=O)O
1. OC1(O)CCCN1; activation energy 40.2 ± 0.5 kcal/mol, reaction energy 8.1 ± 0.5 kcal/mol
2. O.O=C1CCCN1; activation energy 43.1 ± 0.5 kcal/mol, reaction energy 2.5 ± 0.5 kcal/mol  (loss of water)
3. C=CCC(=O)O.N; activation energy 71.4 ± 0.5 kcal/mol, reaction energy 16.5 ± 0.5 kcal/mol  (loss of ammonia)
4. C=C(O)O.C=CN; activation energy 73.0 ± 0.5 kcal/mol, reaction energy 45.9 ± 0.5 kcal/mol
5. CCCN.O=C=O; activation energy 75.7 ± 0.5 kcal/mol, reaction energy -3.5 ± 0.5 kcal/mol  (loss of carbon dioxide)
6. NCCC=C(O)O; activation energy 75.8 ± 0.5 kcal/mol, reaction energy 26.5 ± 0.5 kcal/mol  ([1,3] hydrogen shift)
7. NCCC=C=O.O; activation energy 79.5 ± 0.5 kcal/mol, reaction energy 38.5 ± 0.5 kcal/mol  (loss of water)
8. C=CC(=O)O.CN; activation energy 84.1 ± 2.1 kcal/mol, reaction energy 26.3 ± 0.5 kcal/mol  (loss of methylamine)
9. C=N.CCC(=O)O; activation energy 88.0 ± 2.1 kcal/mol, reaction energy 21.9 ± 0.5 kcal/mol
10. CCCNC(=O)O; activation energy 88.4 ± 0.5 kcal/mol, reaction energy -9.5 ± 0.5 kcal/mol
11. NCC1CC1(O)O; activation energy 92.7 ± 0.5 kcal/mol, reaction energy 38.2 ± 0.5 kcal/mol
Start: CC(=O)CCN
1. C=C(C)O.C=N; activation energy 46.8 ± 0.4 kcal/mol, reaction energy 33.7 ± 0.4 kcal/mol
2. C/C(O)=C/CN; activation energy 49.9 ± 0.4 kcal/mol, reaction energy 6.8 ± 0.4 kcal/mol
3. CC1(O)CCN1; activation energy 54.1 ± 0.4 kcal/mol, reaction energy 15.1 ± 0.4 kcal/mol
4. C=CC(C)=O.N; activation energy 61.1 ± 0.4 kcal/mol, reaction energy 15.4 ± 0.4 kcal/mol  (loss of ammonia)
5. C=C.CC(N)=O; activation energy 66.8 ± 0.4 kcal/mol, reaction energy 9.1 ± 0.4 kcal/mol  (loss of ethylene)
6. C/C(O)=C\CN; activation energy 68.5 ± 0.4 kcal/mol, reaction energy 13.7 ± 0.4 kcal/mol  ([1,3] hydrogen shift)
7. C=CN.CC=O; activation energy 70.2 ± 0.4 kcal/mol, reaction energy 26.6 ± 0.4 kcal/mol  (loss of acetaldehyde)
8. C=C(O)CCN; activation energy 70.4 ± 0.4 kcal/mol, reaction energy 12.4 ± 0.4 kcal/mol  ([1,3] hydrogen shift)
9. C[C@]1(O)C[C@@H]1N; activation energy 76.5 ± 0.5 kcal/mol, reaction energy 22.0 ± 0.4 kcal/mol
10. C=C=O.CCN; activation energy 91.2 ± 0.4 kcal/mol, reaction energy 29.5 ± 0.4 kcal/mol  (loss of ketene)
11. C.O=C1CCN1; activation energy 91.8 ± 0.4 kcal/mol, reaction energy 11.7 ± 0.4 kcal/mol  (loss of methane)